Calculated reactions (gas phase, electronic energies; relative to separate molecules; products apart, ions in contact)

O=[C:1]=C1C[CH:2]=C[O:3][CH2:4]1 → O=[C:1]1C(=[CH2:4])C[CH:2]1C=[O:3] ([3,3] sigmatropic shift): broken O3–C4; formed C1–C2; barrier 39.5 ± 0.3 kcal/mol; energy change 0.9 ± 0.3 kcal/mol

O=C=[C:1]1[CH2:2]C=C[O:3][CH2:4]1 → C(C=[O:3])=[CH2:2].O=C=[C:1]=[CH2:4] (retro-[4+2] cycloaddition): broken C1–C2, O3–C4; barrier 52.0 ± 0.3 kcal/mol; energy change 42.4 ± 0.4 kcal/mol

O=[C:1]=[C:2]1COC=C[CH2:3]1 → C1=C[CH:3]=[CH:2]CO1.[O+]#[C-:1] (loss of carbon monoxide): broken C1–C2, C3–H4; formed C2–H4; barrier 69.3 ± 0.3 kcal/mol; energy change -1.6 ± 0.3 kcal/mol

O=[C:1]=[C:2]1CC=CO[CH2:3]1 → C1=CO[CH:3]=[CH:2]C1.[O+]#[C-:1] (loss of carbon monoxide): broken C1–C2, C3–H4; formed C2–H4; barrier 74.7 ± 0.4 kcal/mol; energy change -3.9 ± 0.3 kcal/mol

O=[C:1]=[C:2]1COC=[CH:3]C1 → O=[CH:1][C:2]12COC=[C:3]1C2 (rearrangement): broken C3–H4; formed C1–H4, C2–C3; barrier 96.7 ± 0.3 kcal/mol; energy change 40.5 ± 0.3 kcal/mol

CCC[C:3]1=C[NH:4]1.CN[S:1][CH:2]=O → CCC/[C:3](=C\[NH:4][CH:2]=O)[S:1]NC (two become one): broken S1–C2, C3–N4; formed S1–C3, C2–N4; barrier 14.5 ± 0.8 kcal/mol; energy change -83.2 ± 0.8 kcal/mol

CCCC1=[CH:3][NH:4]1.C[NH:1][S:2]C=O → CCCC(/[CH:3]=[N:1]/C)=[NH:4].O=C[SH:2] (exchange): broken N1–S2, N1–H5, C3–N4; formed N1–C3, S2–H5; barrier 17.8 ± 2.1 kcal/mol; energy change -67.8 ± 0.8 kcal/mol

CCCC1=C[NH:3]1.CN[S:1][CH:2]=O → CCCC1=C[N:3]1[CH:2]=O.CN[SH:1] (exchange): broken S1–C2, N3–H4; formed S1–H4, C2–N3; barrier 29.3 ± 0.8 kcal/mol; energy change 2.1 ± 0.8 kcal/mol

CC(=[CH2:1])[N:2](C)[S:3][NH:4]C → CC([CH3:1])=[N:2]C.C[N:4]=[S:3] (fragmentation): broken N2–S3, N4–H5; formed C1–H5; barrier 41.4 ± 0.6 kcal/mol; energy change 28.0 ± 2.1 kcal/mol

C=C(C)[N:1](C)[S:2]NC → C=C(C)[N-:1]C.C[NH+]=[S:2] (dissociation): broken N1–S2; barrier 45.1 ± 2.1 kcal/mol; energy change 39.1 ± 2.1 kcal/mol